Calculated relative energies of isomers, kJ/mol (gas phase, no zero-point energy; best shapes found; machine-learned potential, ±2 kJ/mol)

CCC(C(=O)CCO)C(F)=S < CC/C=C(/O)CCOC(F)=S < CC/C=C(\CCO)OC(F)=S < CCCC1(OC(F)=S)CCO1
0, 32, 58, 69

CCN(N)C(=N)C(C)Cl < CCN(N)[C@]1(C)N[C@@H]1Cl < CCN(N)/C(C)=[NH+]/[CH-]Cl
0, 104, 200

ClC1=COCNN=C1 < C=N/N=C\C(Cl)=C/O < ClC1=COCN=[NH+][CH-]1 ≈ ClC1=CN=NCOC1
0, 20, 77, 77

CCC(C)(C)C=S < CC(C)CCC=S < CC1(C)CCC1S
0, 7, 12